Computed reactions, easiest found (gas phase, no zero-point energy; reactants and products apart; machine-learned potential)

Start: COC(=O)/C=C/C(=O)OC.[SiH4]

| product | barrier (eV) | reaction energy (eV) |
|---|---|---|
| COC(=O)C/C=C(/OC)O[SiH3] | 1.56 ± 0.03 | -1.16 ± 0.03 |
| COC(=O)/C=C/C(OC)O[SiH3] | 1.76 ± 0.03 | -0.93 ± 0.03 |
| COC(=O)C([SiH3])/C=C(\O)OC | 2.09 ± 0.03 | -0.33 ± 0.03 |
| COC(=O)/C=C(\[SiH3])C(=O)OC.[H][H] | 3.25 ± 0.03 | +0.25 ± 0.03 |


Start: COC(=O)/C=C/C1CO1.[SiH4]

| product | barrier (eV) | reaction energy (eV) |
|---|---|---|
| CO[SiH3].O=C/C=C/C1CO1 | 2.07 ± 0.03 | -0.51 ± 0.03 |
| COC(=O)[C@@H]([SiH3])C[C@@H]1CO1 | 2.22 ± 0.03 | -1.24 ± 0.03 |
| COC(=O)/C=C/CCO[SiH3] | 2.33 ± 0.03 | -2.73 ± 0.03 |
| COC(=O)C[C@@H]([SiH3])[C@@H]1CO1 | 2.43 ± 0.03 | -1.20 ± 0.03 |
| CO/C(=C\CC1CO1)O[SiH3] | 2.65 ± 0.03 | -0.99 ± 0.03 |
| CO/C(O)=C\[C@@H]([SiH3])[C@@H]1CO1 | 3.25 ± 0.03 | -0.01 ± 0.03 |


Start: COC(=O)/C=C\C#N.[SiH4]

| product | barrier (eV) | reaction energy (eV) |
|---|---|---|
| CO/C(=C/CC#N)O[SiH3] | 1.59 ± 0.03 | -1.32 ± 0.03 |
| COC(=O)CC=C=N[SiH3] | 2.10 ± 0.03 | -0.94 ± 0.03 |
| COC(=O)C([SiH3])C=C=N | 2.60 ± 0.03 | -0.29 ± 0.03 |


Start: COC(=O)/C=C\c1ccc(F)cc1.[SiH4]

| product | barrier (eV) | reaction energy (eV) |
|---|---|---|
| COC(=O)C([SiH3])/C=C1/C=CC(F)=CC1 | 1.81 ± 0.04 | -0.12 ± 0.04 |


Start: COC(=O)/C=C/C#N.[SiH4]

| product | barrier (eV) | reaction energy (eV) |
|---|---|---|
| CO/C(=C/CC#N)O[SiH3] | 1.60 ± 0.03 | -1.21 ± 0.03 |
| CO/C(O)=C/C([SiH3])C#N | 2.10 ± 0.03 | -0.28 ± 0.03 |
| COC(=O)CC=C=N[SiH3] | 2.11 ± 0.03 | -0.83 ± 0.03 |
| COC(=O)C([SiH3])C=C=N | 2.54 ± 0.03 | -0.18 ± 0.03 |
| CO/C(=C\CC#N)O[SiH3] | 2.70 ± 0.03 | -1.07 ± 0.03 |


Start: C=CC/C=C\C(=O)OC.[SiH4]

| product | barrier (eV) | reaction energy (eV) |
|---|---|---|
| C=CCC/C=C(/OC)O[SiH3] | 1.51 ± 0.03 | -1.00 ± 0.03 |
| C=CCC([SiH3])/C=C(\O)OC | 2.14 ± 0.03 | -0.17 ± 0.03 |
| COC1(O[SiH3])C=CCCC1 | 2.33 ± 0.03 | -2.07 ± 0.03 |


Start: COC(=O)/C=C/c1ccncc1.[SiH4]

| product | barrier (eV) | reaction energy (eV) |
|---|---|---|
| CO/C(=C/Cc1ccncc1)O[SiH3] | 1.53 ± 0.04 | -1.03 ± 0.04 |
| COC(/C=C/c1ccncc1)O[SiH3] | 1.74 ± 0.04 | -0.89 ± 0.04 |
| COC(=O)C([SiH3])/C=C1/C=CN=CC1 | 1.87 ± 0.04 | +0.02 ± 0.04 |
| CO/C(O)=C/C([SiH3])c1ccncc1 | 2.02 ± 0.04 | -0.08 ± 0.04 |
| COC(=O)/C=C/C1([SiH3])C=CNC=C1 | 2.60 ± 0.04 | +0.17 ± 0.04 |
| COC(=O)C([SiH3])/C=C1\C=CN=CC1 | 2.79 ± 0.04 | +0.06 ± 0.04 |


Start: COC(=O)/C=C/CF.[SiH4]

| product | barrier (eV) | reaction energy (eV) |
|---|---|---|
| CO/C(=C/CCF)O[SiH3] | 1.52 ± 0.03 | -1.17 ± 0.03 |
| COC(/C=C/CF)O[SiH3] | 1.80 ± 0.03 | -0.88 ± 0.03 |
| CO/C(O)=C/C([SiH3])CF | 2.13 ± 0.03 | -0.19 ± 0.03 |
| COC(=O)C([SiH3])CCF | 2.18 ± 0.03 | -1.29 ± 0.03 |
| COC(=O)CC([SiH3])CF | 2.36 ± 0.03 | -1.20 ± 0.03 |
| CO/C(=C\CCF)O[SiH3] | 2.65 ± 0.03 | -1.04 ± 0.03 |
| CO/C(O)=C\C([SiH3])CF | 3.27 ± 0.03 | -0.05 ± 0.03 |


Start: COC(=O)/C=C/C(=O)O.[SiH4]

| product | barrier (eV) | reaction energy (eV) |
|---|---|---|
| COC(=O)C/C=C(/O)O[SiH3] | 1.52 ± 0.03 | -1.13 ± 0.03 |
| CO/C(=C/CC(=O)O)O[SiH3] | 1.56 ± 0.03 | -1.18 ± 0.03 |
| COC(=O)C([SiH3])C=C(O)O | 2.03 ± 0.03 | -0.46 ± 0.03 |
| CO/C(O)=C/C([SiH3])C(=O)O | 2.07 ± 0.03 | -0.25 ± 0.03 |
| COC(=O)/C=C/C=O.O[SiH3] | 2.15 ± 0.03 | -0.62 ± 0.03 |
| CO.O=C(O)/C=C/C(=O)[SiH3] | 3.17 ± 0.03 | +0.75 ± 0.03 |


Start: C=CC/C=C/C(=O)OC.[SiH4]

| product | barrier (eV) | reaction energy (eV) |
|---|---|---|
| C=CC/C=C/C(OC)O[SiH3] | 1.82 ± 0.03 | -0.88 ± 0.03 |
| C=CC/C=C/C=O.CO[SiH3] | 2.08 ± 0.03 | -0.51 ± 0.03 |
| C=CCCC([SiH3])C(=O)OC | 2.15 ± 0.03 | -1.26 ± 0.03 |
| COC(=O)/C=C/CCC[SiH3] | 2.20 ± 0.03 | -1.34 ± 0.03 |
| C=CCC/C=C(\OC)O[SiH3] | 2.62 ± 0.03 | -0.96 ± 0.03 |
| C=CC/C=C/C(O)([SiH3])OC | 2.89 ± 0.09 | +0.26 ± 0.03 |


Start: COC(=O)/C=C/CC(C)=O.[SiH4]

| product | barrier (eV) | reaction energy (eV) |
|---|---|---|
| CO/C(=C/CCC(C)=O)O[SiH3] | 1.59 ± 0.03 | -1.18 ± 0.03 |
| COC(/C=C/CC(C)=O)O[SiH3] | 1.74 ± 0.03 | -0.94 ± 0.03 |
| CO/C(O)=C/C([SiH3])CC(C)=O | 2.09 ± 0.03 | -0.25 ± 0.03 |
| COC(=O)C([SiH3])CCC(C)=O | 2.10 ± 0.03 | -1.29 ± 0.03 |


Start: COC(=O)/C=C/S(C)(=O)=O.[SiH4]

| product | barrier (eV) | reaction energy (eV) |
|---|---|---|
| CO/C(=C/CS(C)(=O)=O)O[SiH3] | 1.52 ± 0.04 | -1.41 ± 0.03 |
| COC(=O)CC=S(C)(=O)O[SiH3] | 1.77 ± 0.03 | -0.49 ± 0.03 |
| COC(=O)/C=C/[SiH3].CS(=O)O | 2.41 ± 0.04 | -0.24 ± 0.03 |
| C.CS(=O)(=O)/C=C/C(=O)O[SiH3] | 3.43 ± 0.03 | -1.76 ± 0.03 |